Calculated barriers (gas phase, no zero-point energy; closed-shell steps only; from a machine-learned potential, ±0.5 kcal/mol)

Start: CC(C)C(=O)C(C)C=O

| product | barrier (kcal/mol) | kind |
|---|---|---|
| C/C(C=O)=C(/O)C(C)C | 57 | [1,3] hydrogen shift |
| C/C=C/O.CC(C)=C=O | 60 |  |
| CC(C)=C1O[C@@H](O)[C@@H]1C | 62 |  |
| C/C(=C\O)C(=O)C(C)C | 68 | [1,3] hydrogen shift |
| C=CC(=O)C(C)C.C=O | 77 | loss of formaldehyde |
| C[C@@H]1C[C@H](O)[C@H](C)C1=O | 77 |  |
| C=CC.CC(C=O)C=O | 83 | loss of propene |